Retro-[2+2] cycloaddition: 6 computed examples (gas phase, no zero-point energy; products apart; closed-shell steps only)

(barrier, reaction energy; kcal/mol)
C=C(F)/N=C1\CC(CC)S1 | C=C(F)N=C=S.C=CCC | 58.7 ± 0.8 | +18.2 ± 0.7
FCON1COC1 | C=NOCF.C=O | 47.6 ± 0.5 | -2.1 ± 0.5
CO[C@@]1(P)C[C@H](N=O)O1 | C=CN=O.COC(=O)P | 59.7 ± 0.6 | -10.6 ± 0.6
CS[C@@H]1CS[C@]1(C)C(C)=O | C=CSC.CC(=O)C(C)=S | 53.3 ± 2.1 | +22.6 ± 0.7
CB[C@@H](F)[C@H]1OC[C@@]1(C)OC | C=C(C)OC.CBC(F)C=O | 66.1 ± 0.8 | +1.1 ± 0.8
C[SiH2][C@@H]1C[C@@H](C[SiH3])C1(C)C | C=C[SiH2]C.CC(C)=CC[SiH3] | 64.4 ± 2.1 | +20.1 ± 0.7